Computed reactions, easiest found (gas phase, electronic energies; reactants and products apart; closed-shell steps only)

# c1ccncc1.c1csc(C2CN2)c1

| product | reaction energy (eV) | barrier (eV) | kind |
|---|---|---|---|
| C1=C[C@@H]2N=C[C@H]1[C@@H]1C=C([C@@H]3CN3)S[C@@H]12 | 0.52 ± 0.04 | 1.64 ± 0.04 | [4+2] cycloaddition |
| C1=C[C@@H]2[C@@H]3C=C[C@@H](N=C3)[C@]2([C@@H]2CN2)S1 | 0.56 ± 0.04 | 1.71 ± 0.04 | [4+2] cycloaddition |
| C1=C[C@@H]([C@H]2CN2)S[C@@H]1c1ccccn1 | -0.21 ± 0.04 | 2.69 ± 0.04 | addition |
| C1=C[C@@H]([C@@H]2N[C@H]2c2cccs2)C=NC1 | 0.31 ± 0.04 | 3.04 ± 0.04 | addition |

---

# C=C=C(N)S/C=N/C(C)N

| product | reaction energy (eV) | barrier (eV) | kind |
|---|---|---|---|
| C=C=C=N.CC(N)NC=S | 0.72 ± 0.03 | 1.35 ± 0.03 |  |
| C=C=C([S-])[NH2+]/C=N/C(C)N | 1.06 ± 0.03 | 2.12 ± 0.03 | [1,3] shift of a group |
| C=C=C(N)SC=N.CC=N | 0.75 ± 0.03 | 2.66 ± 0.03 |  |
| C=C=C=N.CC(N)/N=C/S | 1.21 ± 0.03 | 2.76 ± 0.09 |  |

---

# CCC1CN1.CNC

| product | reaction energy (eV) | barrier (eV) | kind |
|---|---|---|---|
| CCC(N)CN(C)C | -1.41 ± 0.02 | 2.44 ± 0.02 |  |
| CCC(CN)N(C)C | -1.22 ± 0.02 | 2.48 ± 0.02 |  |

---

# C[C@@H](Cl)[C@H](O)N(C)C

| product | reaction energy (eV) | barrier (eV) | kind |
|---|---|---|---|
| CC(Cl)C=O.CNC | 0.72 ± 0.02 | 1.67 ± 0.02 | loss of dimethylamine |
| CCCl.CN(C)C=O | -0.09 ± 0.02 | 2.91 ± 0.03 |  |

---

# F.c1ccc(CC2CN2)cc1

| product | reaction energy (eV) | barrier (eV) | kind |
|---|---|---|---|
| NCC(F)Cc1ccccc1 | -1.08 ± 0.03 | 1.88 ± 0.03 |  |
| F[C@@H]1C=CC=C[C@H]1C[C@H]1CN1 | 1.01 ± 0.03 | 2.72 ± 0.03 | addition |

---

# COC(=O)C1CN1.c1cc[nH]c1

| product | reaction energy (eV) | barrier (eV) | kind |
|---|---|---|---|
| CO[C@@](O)([C@H]1CN1)n1cccc1 | 0.01 ± 0.04 | 2.34 ± 0.04 | addition |
| COC(=O)[C@@]1([C@H]2C=CCN2)CN1 | 0.09 ± 0.04 | 2.87 ± 0.04 | addition |